Isomers, calculated energies in kJ/mol (gas phase, no zero-point energy; best shapes found; ±3 kJ/mol)

C=C=NC(=O)NC(=C)C  0
C#CNC(=O)NC(=C)C  35
C#C/N=C(/O)NC(=C)C  77
C#CN/C(O)=N\C(=C)C  105
C#C/N=C(\[O-])[NH2+]C(=C)C  166